c1ccc(C2CN2)cc1 with 7 partners: lowest calculated barriers found (gas phase, electronic energies; relative to separate molecules; machine-learned potential, ±0.9 kcal/mol)

barrier and reaction energy in kcal/mol
2-methoxybutadiene → COC1=CC[C@@H]2C=CC([C@@H]3CN3)=C[C@@H]2C1   41   -8
hydrazoic acid → C1=C[C@@H]2NN=N[C@@H]2C([C@@H]2CN2)=C1   36   +8
imidazole → C1=N[C@@H]2[C@H]3C=C[C@]([C@H]4CN4)(C=C3)[C@@H]2N1   42   +17
phosphaethene → C1=C[C@]2([C@@H]3CN3)C=C[C@H]1CP2   21   -5
formonitrile oxide → O/N=C\N1CC1c1ccccc1   20   -31
isoprene → C=C[C@@]1(C)C[C@H]2C=C[C@]1([C@@H]1CN1)C=C2   38   +8
dimethylborane → CB(C)[C@@H]1C=CCC=C1[C@H]1CN1   42   +2